Calculated reactions, lowest barriers found (gas phase, no zero-point energy; reactants and products apart; closed-shell steps only)

Reactions of C=C([C@H](C)CC)[C@@H](O)N=S

| product | barrier (kcal/mol) | reaction energy (kcal/mol) | kind |
|---|---|---|---|
| CC/C(C)=C1\CSNC1O | 36 ± 2 | -29 ± 2 |  |
| C#CC(C)CC.O/C=N/S | 47 ± 2 | 13 ± 2 |  |
| C=C(/C(O)=N\S)C(C)CC | 54 ± 2 | -27 ± 2 | [1,3] hydrogen shift |
| C=C(/C(O)=N/S)C(C)CC | 61 ± 2 | -28 ± 2 | [1,3] hydrogen shift |

Reactions of CC(N)C(=O)CCO

| product | barrier (kcal/mol) | reaction energy (kcal/mol) | kind |
|---|---|---|---|
| C=C(O)C(C)N.C=O | 41 ± 1 | 29 ± 1 | loss of formaldehyde |
| C[C@@H](N)[C@@]1(O)CCO1 | 54 ± 1 | 11 ± 1 |  |
| CC(N)/C(O)=C/CO | 57 ± 1 | 10 ± 1 |  |
| C[C@@H]1N[C@]1(O)CCO | 65 ± 1 | 22 ± 1 |  |
| C/C(N)=C(\O)CCO | 74 ± 1 | 11 ± 1 | [1,3] hydrogen shift |
| C=O.CC(=O)C(C)N | 94 ± 1 | 20 ± 1 | loss of formaldehyde |

Reactions of C=C/C=C/OC.CC(N)=O

| product | barrier (kcal/mol) | reaction energy (kcal/mol) | kind |
|---|---|---|---|
| CO/C=C/C(C)OC(C)=N | 43 ± 1 | -2 ± 1 | addition |
| C=C(N)OC(C)/C=C/OC | 47 ± 1 | 12 ± 1 | addition |
| COC=C=CCC(C)(N)O | 61 ± 1 | 18 ± 1 | addition |

Reactions of C=CC/C=C\Cl.COc1ncc(C)nn1

| product | barrier (kcal/mol) | reaction energy (kcal/mol) | kind |
|---|---|---|---|
| CO[C@@]12N=C[C@@](C)(C[C@@H]1C/C=C\Cl)N=N2 | 23 ± 1 | -17 ± 1 | [4+2] cycloaddition |
| COC1=N[C@@H]2C[C@@H](C/C=C\Cl)N1N=C2C | 23 ± 1 | -14 ± 1 | [4+2] cycloaddition |
| C=CC[C@@H]1[C@H](Cl)[C@]2(OC)N=C[C@@]1(C)N=N2 | 26 ± 1 | -11 ± 1 | [4+2] cycloaddition |
| C=CC/C=C(\Cl)[C@@]1(OC)N=C[C@H](C)N=N1 | 51 ± 1 | 12 ± 1 | addition |

Reactions of CC(=O)NN.c1c[nH]cn1

| product | barrier (kcal/mol) | reaction energy (kcal/mol) | kind |
|---|---|---|---|
| CC(O)(NN)n1ccnc1 | 41 ± 1 | 2 ± 1 | addition |
| CC(=O)N(N)C1CN=CN1 | 58 ± 1 | 0 ± 1 | addition |
| C=C(NN)OC1CNC=N1 | 61 ± 1 | 29 ± 1 | addition |

Reactions of CC1(C)NC1C=O

| product | barrier (kcal/mol) | reaction energy (kcal/mol) | kind |
|---|---|---|---|
| CC(C)=[NH+]/C=C/[O-] | 37 ± 1 | 8 ± 1 | ring opening |
| CC(C)=N/C=C\O | 47 ± 1 | -8 ± 1 |  |
| CC(C)(N)C=C=O | 63 ± 2 | -8 ± 1 |  |
| CC(C)=NCC=O | 72 ± 1 | -7 ± 1 |  |
| C.CC1=NC1C=O | 105 ± 1 | 25 ± 1 | loss of methane |

Reactions of C#CC1(C)CO1.SP1C=CCC1

| product | barrier (kcal/mol) | reaction energy (kcal/mol) | kind |
|---|---|---|---|
| C=C([C@@H]1C=CCP1S)[C@]1(C)CO1 | 32 ± 1 | -41 ± 1 | addition |

Reactions of NC(=O)CCCl.O=[O+][O-]

| product | barrier (kcal/mol) | reaction energy (kcal/mol) | kind |
|---|---|---|---|
| N=C(CCCl)OOOO | 25 ± 1 | 22 ± 1 | addition |
| NC(=O)CC(Cl)OOO | 27 ± 2 | -46 ± 1 | addition |
| O=C(CCCl)NOOO | 33 ± 2 | -12 ± 1 | addition |